[1,3] hydrogen shift, calculated barrier and reaction energy (gas phase, no zero-point energy; closed-shell steps only; ±2 kJ/mol)

barrier, reaction energy in kJ/mol
- O=C(CCl)NO → O/N=C(/O)CCl: 204, +31
- C=C(NC)C(CC)OC → C=C([NH2+]C)[C-](CC)OC: 333, +260
- FCC1CN1N1CC1 → FC[C-]1CN1[NH+]1CC1: 288, +261
- NCCC(=S)NO → NC/C=C(\S)NO: 283, +96
- COCC(O)=C=C(N)SN → COCC(=O)/C=C(/N)SN: 155, -145
- C=CC(C)(N)[SiH2]C → C=CC(C)([NH3+])[SiH-]C: 250, +215
- O=C(CF)NO → ON/C(O)=C\F: 301, +114
- NCCC(=S)NO → [NH3+]C/C=C(/[S-])NO: 267, +171
- CC1(CS)CCCC1=O → CC1(CS)CCC=C1O: 320, +49